Isomers, calculated energies in kcal/mol (gas phase, no zero-point energy; best shapes found; machine-learned potential, ±0.6 kcal/mol)

CC#COCCNNC(=O)Br  0.0
C=C/C(OCCN=N)=C(/O)Br  3.1
C=C=C1OCCNNC1(O)Br  5.2
C=C=C(OCCNN)C(=O)Br  6.8

---

C#C/N=C\C=C/CC  0.0
CCC1C=C=NC=C1  4.2
C=C=NC=C=CCC  5.7
C#CN1CC1/C=C/C  19.5
CC/C=C\C=[N+]1[C-]=C/1  48.1

---

CC1=CC(=N)C(F)CO1  0.0
C/C=C1/OCC(F)C1=N  11.4
CC#CC(=N)C(F)CO  30.7
CC#C/C(N)=C(\F)CO  36.4
CC1=C=C(N)C(F)CO1  39.1

---

CS(=O)/N=C\C=C/Cl  0.0
CS1=NC=CC(Cl)O1  11.0
[CH2-][S+]1N=CC(CCl)O1  18.5
[CH2-][S+](O)/N=C\C=C/Cl  34.8

---

CN(C)/C=C/C=N\C(=O)O  0.0
C[N+](C)=C/C=C/NC(=O)[O-]  2.1
CN(C)C1CC=NC(=O)O1  3.9
CN(C)CC1C=NC(=O)O1  5.0
CN(C)/C=C1/CN=C(O)O1  16.6

---

N/C=C\C=C\Cl  0.0
N=C/C=C\CCl  1.9
C=CC(Cl)C=N  4.4
N=C[C@@H]1C[C@@H]1Cl  9.9
ClCC1C=CN1  19.3
C=C/C=C\NCl  29.5